Computed reactions, easiest found (gas phase, no zero-point energy; reactants and products apart; closed-shell steps only)

product, barrier, reaction energy (kJ/mol)

C=C(CCCC)CPC
C=C(C)CCCC.C=P	194 ± 3	117 ± 3
CCCCC1(C)CP1C	235 ± 9	-14 ± 3

CC(O)CCCl.COCC(S)Br
Br.COC[C@@H](S)O[C@@H](C)CCCl	130 ± 4	1 ± 4

CC1=C(C)C(N)N=C1
CC1=CN=C(N)C1C	117 ± 2	-26 ± 2  ([1,5] hydrogen shift)
Cc1c[nH]c(N)c1C	155 ± 2	-51 ± 2  ([1,5] hydrogen shift)
CC1=CN=CC1(C)N	198 ± 2	29 ± 2  ([1,5] shift of a group)

C=CC(C)(Cl)C(CC)CC
C=CC(=C)C(CC)CC.Cl	194 ± 3	64 ± 3  (loss of hydrogen chloride)
C=C=C(C)C(CC)CC.Cl	249 ± 3	111 ± 3  (loss of hydrogen chloride)
C/C=C(\C)Cl.C/C=C\CC	249 ± 3	84 ± 3
C/C=C/CC.C=CC(C)Cl	414 ± 3	88 ± 3
CC[C@@H]1[C@@H](C)CC[C@@]1(C)Cl	437 ± 3	-88 ± 3
C=C.C=C(Cl)C(CC)CC	497 ± 3	99 ± 3  (loss of ethylene)

C=N[C@@](C)(O)[C@H](C)SC
C=N.CSC(C)C(C)=O	191 ± 3	54 ± 3
C=NC(=C)C(C)SC.O	278 ± 3	80 ± 3  (loss of water)
C.C=NC(=O)C(C)SC	364 ± 3	30 ± 3  (loss of methane)

C=C(OC)[C@@H](C)[C@H](C)CCl
C/C=C(/C)OC.C/C=C\Cl	261 ± 3	114 ± 3
C/C=C(/C)OC.C=CCCl	264 ± 3	124 ± 3
C=C[C@@H](C)[C@H](C)CCl.C=O	436 ± 3	78 ± 3  (loss of formaldehyde)

CON(C)C1(O)CC1
CCC(=O)N(C)OC	219 ± 3	-126 ± 2
C=NC1(O)CC1.CO	245 ± 2	-62 ± 2  (loss of methanol)
CNOC.O=C1CC1	368 ± 3	127 ± 2

CCC(C)C(=C=C(O)Cl)C=S
CC[C@@H](C)C1=C(C(=O)Cl)[C@H]1S	121 ± 3	-9 ± 3
CCC(C)/C(C#CO)=C/SCl	152 ± 3	44 ± 3  ([1,5] shift of a group)
CCC(C)/C(C=S)=C\C(=O)Cl	208 ± 3	-130 ± 3  ([1,3] hydrogen shift)

CC/C(C=O)=C(/O)C#N
CC/C(=C/O)C(=O)C#N	19 ± 3	0 ± 3  ([1,5] hydrogen shift)
CCC(=C=O)C=O.[C-]#[NH+]	349 ± 3	155 ± 3

C=C(CC)CSC
C=C(C)CC.C=S	181 ± 2	110 ± 2

N#CC(=O)[C@@]12N[C@@H]1O2
N#CC(=O)C(=O)C=N	27 ± 2	-260 ± 2
N#CC(=O)C(=N)C=O	31 ± 2	-264 ± 2

CCC(S)(CF)/C(C)=C(/C)Cl
C=C(Cl)/C(C)=C(\CC)CF.S	253 ± 4	68 ± 3  (loss of hydrogen sulfide)
C=C=C(C)C(S)(CC)CF.Cl	277 ± 3	98 ± 3  (loss of hydrogen chloride)
C/C=C(\C)Cl.CCC(=S)CF	327 ± 3	60 ± 3